Calculated reaction path (electronic energies, gas phase; machine-learned potential, ±0.6 kcal/mol)

FC(F)C#CC[SiH3] → C=C=C([SiH3])C(F)F ([1,3] shift of a group)

Reactant (Å):
C 0.172 0.446 1.322
C 0.272 -0.354 0.424
C 0.337 -1.275 -0.697
C 0.124 1.380 2.439
F -0.571 0.848 3.476
F -0.512 2.526 2.081
Si -0.415 -0.511 -2.251
H 1.374 -1.550 -0.898
H -0.202 -2.192 -0.456
H 1.114 1.649 2.801
H -0.334 -1.500 -3.343
H 0.344 0.696 -2.617
H -1.821 -0.163 -1.992

Transition state (Å), 49.6 kcal/mol above it:
C 0.002 0.443 0.665
C 0.487 -0.687 0.397
C 0.899 -1.698 -0.422
C -0.275 1.364 1.776
F -1.035 0.762 2.728
F -0.976 2.444 1.343
Si -0.379 -0.119 -1.453
H 1.928 -1.721 -0.752
H 0.323 -2.609 -0.490
H 0.638 1.726 2.245
H -0.729 -1.194 -2.422
H 0.680 0.722 -2.020
H -1.683 0.564 -1.306

Product (Å), at -5.3 kcal/mol:
C -0.056 0.160 0.107
C 0.684 -0.912 0.237
C 1.414 -1.989 0.350
C -0.065 1.161 1.222
F -1.341 1.370 1.646
F 0.390 2.363 0.775
Si -1.088 0.424 -1.434
H 2.439 -2.000 0.007
H 1.008 -2.888 0.792
H 0.537 0.864 2.079
H -0.780 -0.686 -2.350
H -0.744 1.714 -2.053
H -2.519 0.415 -1.087

Bond lengths, start to saddle to product (Å; atoms in order): C3-Si7 1.89, 2.28, 3.91; C1-Si7 3.75, 2.22, 1.87


C=C(/C=N\C)NC(C)(C)N → C/N=C\C(C)=N.CC(C)=N

Reactant (Å):
C 0.943 2.288 -1.128
C 0.743 1.091 -0.555
C 1.930 0.373 0.010
N 2.422 -0.741 -0.350
C 1.808 -1.481 -1.439
N -0.506 0.461 -0.527
C -1.069 -0.034 0.760
C -0.597 -1.453 1.039
C -2.579 -0.022 0.573
N -0.752 0.783 1.921
H 0.125 2.852 -1.556
H 1.940 2.693 -1.217
H 2.465 0.906 0.795
H 1.012 -0.947 -1.958
H 2.596 -1.749 -2.140
H 1.406 -2.411 -1.037
H -1.186 1.050 -0.990
H 0.480 -1.493 1.191
H -0.851 -2.097 0.200
H -1.084 -1.825 1.939
H -2.939 1.001 0.444
H -2.856 -0.605 -0.304
H -3.063 -0.442 1.451
H 0.232 0.722 2.148
H -0.959 1.758 1.739

Transition state (Å), 40.9 kcal/mol above it:
C 0.453 2.322 -0.278
C 0.681 1.006 -0.734
C 2.032 0.458 -0.404
N 2.599 -0.637 -0.720
C 1.961 -1.615 -1.586
N -0.269 0.180 -1.125
C -1.173 -0.089 1.077
C -0.763 -1.520 1.222
C -2.553 0.213 0.589
N -0.538 0.870 1.723
H -0.431 2.838 -0.641
H 1.297 2.954 -0.035
H 2.626 1.127 0.220
H 1.232 -1.192 -2.272
H 2.748 -2.137 -2.126
H 1.446 -2.349 -0.965
H -1.099 0.735 -1.334
H 0.315 -1.604 1.343
H -1.063 -2.091 0.348
H -1.250 -1.950 2.101
H -2.656 1.270 0.352
H -2.810 -0.393 -0.276
H -3.259 -0.016 1.391
H 0.335 0.534 2.123
H -0.200 1.761 1.017

Product (Å), at 2.8 kcal/mol:
C 0.241 2.413 -0.850
C 0.357 0.931 -1.061
C 1.605 0.326 -0.506
N 2.203 -0.752 -0.818
C 1.705 -1.611 -1.880
N -0.529 0.187 -1.606
C -0.892 -0.125 1.789
C -0.447 -1.553 1.660
C -2.303 0.161 1.374
N -0.157 0.835 2.197
H -0.658 2.804 -1.322
H 1.110 2.932 -1.253
H 2.070 0.922 0.279
H 1.238 -1.066 -2.698
H 2.538 -2.207 -2.244
H 0.953 -2.287 -1.474
H -1.316 0.760 -1.910
H 0.568 -1.691 2.025
H -0.487 -1.843 0.608
H -1.121 -2.214 2.207
H -2.499 1.229 1.410
H -2.478 -0.218 0.367
H -2.999 -0.354 2.040
H 0.765 0.480 2.450
H 0.196 2.614 0.223

Bond lengths, start to saddle to product (Å; atoms in order): N6-C7 1.49, 2.40, 3.43; N10-H25 1.01, 1.19, 2.68; C1-H25 3.48, 1.55, 1.09